[3,3] sigmatropic shift, calculated reaction energy and barrier (gas phase, no zero-point energy; machine-learned potential)

(reaction energy, barrier; eV)
C=CCO/C=C\S>>C=CCC(S)C=O  -0.76 ± 0.02  1.46 ± 0.02
C=CCO/C=C\C#N>>C=CCC(C#N)C=O  -0.55 ± 0.02  1.33 ± 0.02
C=C(C#N)CO/C=C\C(F)(F)F>>C=C(C#N)CC(C=O)C(F)(F)F  -0.87 ± 0.04  1.46 ± 0.04
C=CCC(N)C#COC>>C=CCC(=C=CN)OC  -0.65 ± 0.03  1.20 ± 0.03
C=CON(C)C(=C)S>>C/N=C(/S)CCC=O  -2.30 ± 0.02  0.81 ± 0.02
C=C(CO/C=C\F)SC>>C=C(CC(F)C=O)SC  -0.95 ± 0.03  1.34 ± 0.03
C=COCC(=C)OC>>C=C(CCC=O)OC  -0.82 ± 0.01  1.51 ± 0.02
C=C(C=O)CO/C=C/C(C)C>>C=C(C=O)CC(C=O)C(C)C  -0.77 ± 0.02  1.59 ± 0.02
C=C(CO/C=C/C(C)(C)C)C(F)F>>C=C(CC(C=O)C(C)(C)C)C(F)F  -0.68 ± 0.04  1.34 ± 0.04
C=COCC(=C)c1ccc(OC)cc1>>C=C(CCC=O)c1ccc(OC)cc1  -0.75 ± 0.02  1.36 ± 0.03
C=C=C1C(F)=CNC1(S)N=O>>C=C=C1C(S)=NOC1(F)C=N  -0.99 ± 0.03  2.31 ± 0.09
C/C=N\CC(C)C=N>>C=NC(C)N/C=C\C  0.23 ± 0.02  1.63 ± 0.02
C=C(CO/C=C/O)C(=O)OC>>C=C(CC(O)C=O)C(=O)OC  -1.01 ± 0.02  1.28 ± 0.02
O=C1C[C@H]2N=C[C@@H]12>>C=C1O[C@@H]2N=C[C@H]12  0.74 ± 0.02  2.29 ± 0.02
C=COCC(=C)C1CC1>>C=C(CCC=O)C1CC1  -0.75 ± 0.02  1.40 ± 0.02
C=C(CC)CO/C=C/OC>>C=C(CC)CC(C=O)OC  -0.79 ± 0.02  1.37 ± 0.02
C=CCO/C=C/B(O)O>>C=CCC(C=O)B(O)O  -0.68 ± 0.03  1.42 ± 0.03
C=CCO/C=C/COC>>C=CCC(C=O)COC  -0.76 ± 0.02  1.36 ± 0.02
C=C(CO/C=C/C(=O)O)C(F)(F)F>>C=C(CC(C=O)C(=O)O)C(F)(F)F  -0.47 ± 0.04  1.37 ± 0.04
C=CCO/C=C\SC>>C=CCC(C=O)SC  -0.84 ± 0.02  1.33 ± 0.02
C=CCO/C=C/[SiH3]>>C=CCC([SiH3])C=O  -0.61 ± 0.02  1.41 ± 0.02
C=C/C=C\OCC=C>>C=CCC(C=C)C=O  -0.59 ± 0.01  1.39 ± 0.01
C=C(CO/C=C/C=O)C(=O)O>>C=C(CC(C=O)C=O)C(=O)O  -0.50 ± 0.02  1.61 ± 0.02
C=COCC(=C)C1CCC1>>C=C(CCC=O)C1CCC1  -0.74 ± 0.02  1.42 ± 0.02
C#CCC1C=COC1>>C=C=CC1C=CCO1  0.05 ± 0.02  1.82 ± 0.02